[1,3] hydrogen shift, calculated reaction energy and barrier (electronic energies, gas phase; closed-shell steps only; from a machine-learned potential, ±0.6 kcal/mol)

(reaction energy, barrier; kcal/mol)
C=C=C(Br)/C(N)=N\CC>>C=C=C(Br)C(=N)NCC  -3.1  45.0
C=CNOC(C)(F)/N=C/P>>C/C=N/OC(C)(F)/N=C/P  -12.4  57.1
CC=C=CN=O>>CC=C=C=NO  -0.5  58.6
CCB(O)OCN=O>>CCB(O)O/C=N/O  -17.5  62.6
N=NC1C(NO)=CN1O>>N=NC1/C(=[NH+]/O)CN1[O-]  +25.5  63.0
C=N/N=C(\C=O)NP>>C#[N+]N/C(=C/[O-])NP  +56.1  63.5
C/C(Br)=C(\C=C\N)C(=O)SN>>C/C(Br)=C(\CC=N)C(=O)SN  +3.0  66.0
CN[C@@H](N)[C@@H](Cl)CN>>C[NH2+]C(N)[C-](Cl)CN  +60.6  66.4
CC(=O)CN=C=N>>C=C(O)CN=C=N  +11.8  70.0
N=C=NCCCl>>N=C/N=C/CCl  +5.7  79.7